[1,4] hydrogen shift, calculated (gas phase, electronic energies; closed-shell steps only; from a machine-learned potential)

barrier, reaction energy in kcal/mol
C=COC(C=C)C(=C)N>>C=C[C-](/[O+]=C\C)C(=C)N  54.9 ± 0.6  37.7 ± 2.1
C=COC(/C=C/B(O)O)OC(C)=O>>C/C=[O+]\C(=C/C=[B-](O)O)OC(C)=O  57.7 ± 0.9  40.0 ± 0.9
C=C=C1NCCC(F)C1=S>>C=CC1=[NH+]CCC(F)=C1[S-]  72.2 ± 0.7  -4.4 ± 2.1
C=COC(C=C)B(O)O>>C=CC(/[O+]=C\C)=[B-](O)O  50.9 ± 0.6  31.2 ± 2.1
C=COC(C=C)c1ccc(Cl)cc1>>C=C[C-](/[O+]=C\C)c1ccc(Cl)cc1  53.7 ± 0.9  35.8 ± 2.2
C=COC(/C=C/[SiH3])CO>>C/C=[O+]\[C-](/C=C/[SiH3])CO  54.4 ± 0.6  38.0 ± 0.6